Easiest reactions found, calculated (electronic energies, gas phase; products apart; closed-shell steps only; machine-learned potential)

{
  "reactant": "CC(C)=C=C/C=N\\O",
  "reactions_kj_mol": [
    {
      "product": "CC(C)=C/C=C\\N=O",
      "reaction_energy": 2,
      "barrier": 125,
      "error": 9,
      "type": "[1,5] hydrogen shift"
    },
    {
      "product": "CC(C)=C=C/C=[NH+]\\[O-]",
      "reaction_energy": 39,
      "barrier": 242,
      "error": 3,
      "type": "[1,2] hydrogen shift"
    },
    {
      "product": "CC(C)C1=CC1N=O",
      "reaction_energy": 133,
      "barrier": 269,
      "error": 3
    },
    {
      "product": "CC(C)=C=CC(=N)O",
      "reaction_energy": -163,
      "barrier": 388,
      "error": 2
    }
  ]
}

{
  "reactant": "BNO[C@@H](C)[C@](C)(N)OC",
  "reactions_kj_mol": [
    {
      "product": "BNO/C(C)=C(\\C)N.CO",
      "reaction_energy": 81,
      "barrier": 261,
      "error": 3,
      "type": "loss of methanol"
    },
    {
      "product": "B=N.CO[C@@](C)(N)[C@H](C)O",
      "reaction_energy": -92,
      "barrier": 265,
      "error": 3
    },
    {
      "product": "BNO.C=CC(C)(N)OC",
      "reaction_energy": 93,
      "barrier": 288,
      "error": 3
    }
  ]
}

{
  "reactant": "C=CC(N)(OCN)C(O)O",
  "reactions_kj_mol": [
    {
      "product": "C/C=C(\\N)C(O)O.NC=O",
      "reaction_energy": -51,
      "barrier": 156,
      "error": 3
    },
    {
      "product": "C=CC(=N)C(O)O.C=O.N",
      "reaction_energy": 112,
      "barrier": 157,
      "error": 3
    },
    {
      "product": "C/C=C(\\N)OCN.O=CO",
      "reaction_energy": -6,
      "barrier": 188,
      "error": 3,
      "type": "loss of formic acid"
    },
    {
      "product": "C=CC(N)(O)C(O)O.C=N",
      "reaction_energy": 53,
      "barrier": 220,
      "error": 3
    },
    {
      "product": "C=CC(=N)C(O)O.NCO",
      "reaction_energy": 51,
      "barrier": 229,
      "error": 3
    },
    {
      "product": "C[C@@H]1NCO[C@@]1(N)C(O)O",
      "reaction_energy": -73,
      "barrier": 334,
      "error": 3
    }
  ]
}